Calculated reactions (gas phase, no zero-point energy; reactants and products apart)

reactant: C[BH2:3].C[C:1](=O)[Cl:2]
product: C[BH:3][Cl:2].C[CH:1]=O
bonds: broken C1-Cl2, B3-H4; formed C1-H4, Cl2-B3
barrier: 31 ± 2 kJ/mol
reaction energy: -115 ± 2 kJ/mol

reactant: C[C:1](=O)[Cl:2].[CH3:3][BH2:4]
product: C[C:1](=O)[CH3:3].[Cl:2][BH2:4]
bonds: broken C1-Cl2, C3-B4; formed C1-C3, Cl2-B4
barrier: 110 ± 2 kJ/mol
reaction energy: -88 ± 2 kJ/mol

reactant: O=C(Cl)[CH3:1].[CH3:2][BH2:3]
product: O=C(Cl)[CH2:1][BH2:3].[CH4:2]
bonds: broken C1-H4, C2-B3; formed C1-B3, H4-C2
barrier: 131 ± 2 kJ/mol
reaction energy: -9 ± 2 kJ/mol

reactant: C[BH2:3].C[C:1](=O)[O:2]C(F)(F)F
product: C[BH:3][O:2]C(F)(F)F.C[CH:1]=O
bonds: broken C1-O2, B3-H4; formed C1-H4, O2-B3
barrier: 47 ± 3 kJ/mol
reaction energy: -142 ± 3 kJ/mol

reactant: CC(=O)[O:1][C:2](F)(F)F.C[BH2:3]
product: CC(=O)[O:1][BH:3]C.F[CH:2](F)F
bonds: broken O1-C2, B3-H4; formed O1-B3, C2-H4
barrier: 279 ± 3 kJ/mol
reaction energy: -178 ± 3 kJ/mol

reactant: C[CH:1]=[O:2].C[P:4](C)(C)=[CH2:3]
product: C[CH:1]1[O:2][P:4](C)(C)(C)[CH2:3]1
bonds: formed C1-C3, O2-P4
barrier: -11 ± 2 kJ/mol
reaction energy: -123 ± 2 kJ/mol

reactant: C[C:1](C)=[O:2].C[P:4](C)(C)=[CH2:3]
product: C[C:1]1(C)[O:2][P:4](C)(C)(C)[CH2:3]1
bonds: formed C1-C3, O2-P4
barrier: 20 ± 3 kJ/mol
reaction energy: -111 ± 3 kJ/mol

reactant: C[C:1](C)=[O:2].C[P:4](C)(=[CH2:3])[CH3:5]
product: C[CH:1](C)[O:2][P:4]1(C)(C)[CH2:3][CH2:5]1
bonds: broken C5-H6; formed C1-H6, O2-P4, C3-C5
barrier: 328 ± 3 kJ/mol
reaction energy: -18 ± 3 kJ/mol

reactant: C=P(C)(C)[CH3:3].C[C:1](=O)[CH3:2]
product: C=P(C)(C)[CH2:3][C:1](C)=O.[CH4:2]
bonds: broken C1-C2, C3-H4; formed C1-C3, C2-H4
barrier: 366 ± 3 kJ/mol
reaction energy: -14 ± 3 kJ/mol

reactant: C[P:4](C)(C)=[CH2:3].ClC[CH2:1]C=[O:2]
product: C[P:4](C)(C)([O:2]/C=[CH:1]\CCl)[CH3:3]
bonds: broken C1-H5; formed O2-P4, H5-C3
barrier: 27 ± 3 kJ/mol
reaction energy: -76 ± 3 kJ/mol

reactant: C[P:5](C)(C)=[CH2:4].Cl[CH2:3]C[CH:1]=[O:2]
product: C[P:5](C)(C)([O:2][CH:1]1C[CH:3]1Cl)[CH3:4]
bonds: broken C3-H6; formed C1-C3, O2-P5, H6-C4
barrier: 104 ± 3 kJ/mol
reaction energy: -18 ± 3 kJ/mol

reactant: COC[C:1](C)=[O:2].C[P:4](C)(C)=[CH2:3]
product: COC[C:1]1(C)[O:2][P:4](C)(C)(C)[CH2:3]1
bonds: formed C1-C3, O2-P4
barrier: -8 ± 3 kJ/mol
reaction energy: -125 ± 3 kJ/mol

reactant: CO[CH2:2]C(C)=[O:1].C[P:4](C)(C)=[CH2:3]
product: CO/[CH:2]=C(/C)[O:1][P:4](C)(C)(C)[CH3:3]
bonds: broken C2-H5; formed O1-P4, H5-C3
barrier: 47 ± 3 kJ/mol
reaction energy: -65 ± 3 kJ/mol

reactant: CC(=O)CC[OH:1].C[P:3](C)(C)=[CH2:2]
product: CC(=O)CC[O:1][P:3](C)(C)(C)[CH3:2]
bonds: broken O1-H4; formed O1-P3, H4-C2
barrier: 6 ± 3 kJ/mol
reaction energy: -85 ± 3 kJ/mol

reactant: C[CH:1]=[O:2].O=[N+]([OH:3])[O-:4]
product: C[CH:1]([OH:2])[O:4][N+]([O-])=[O:3]
bonds: broken O3-H5; formed C1-O4, O2-H5
barrier: 29 ± 2 kJ/mol
reaction energy: -61 ± 2 kJ/mol

reactant: C([CH3:1])=[O:2].O=[N+]([OH:3])[O-:4]
product: C(=[CH2:1])[OH:2].[O-][N+](=[O:3])[OH:4]
bonds: broken C1-H5, O3-H6; formed O2-H6, H5-O4
barrier: 81 ± 2 kJ/mol
reaction energy: 39 ± 2 kJ/mol

reactant: C[CH:1]=[O:2].O[N+](=[O:3])[O-:4]
product: C[CH:1]1[O:2][O:4]N(O)[O:3]1
bonds: formed C1-O3, O2-O4
barrier: 219 ± 2 kJ/mol
reaction energy: 207 ± 2 kJ/mol

reactant: O=C[CH3:1].O[N+](=[O:2])[O-:3]
product: O=C[CH2:1][O:2]N(O)[OH:3]
bonds: broken C1-H4; formed C1-O2, H4-O3
barrier: 249 ± 9 kJ/mol
reaction energy: 41 ± 2 kJ/mol

reactant: CC=[O:1].O=[N+:2](O)[O-:3]
product: C/C=[O+:1]\[O-:3].O=[N:2]O
bonds: broken N2-O3; formed O1-O3
barrier: 344 ± 2 kJ/mol
reaction energy: 265 ± 2 kJ/mol